Computed reactions, easiest found (electronic energies, gas phase; reactants and products apart; closed-shell steps only; from a machine-learned potential)

N/C=C/C(=O)O.SN=C1CCC1

| product | barrier (kJ/mol) | reaction energy (kJ/mol) |
|---|---|---|
| N/C=C/C(=O)OC1(NS)CCC1 | 56 ± 4 | -61 ± 4 |
| N[C@@H](C=C(O)O)[C@H]1CC/C1=N/S | 205 ± 4 | 14 ± 4 |

C=C/C(O)=C/C(C)=O

| product | barrier (kJ/mol) | reaction energy (kJ/mol) |
|---|---|---|
| C=CC(=O)/C=C(/C)O | 15 ± 1 | 3 ± 1 |
| CC(=O)[C@@H]1C(=O)[C@@H]1C | 281 ± 1 | 117 ± 1 |

C=C(F)[C@@](C)(N)[C@@]1(C)CO1

| product | barrier (kJ/mol) | reaction energy (kJ/mol) |
|---|---|---|
| C=C(F)[C@@](C)(N)[C@H](C)C=O | 267 ± 9 | -82 ± 3 |
| C=C(F)C(C)=N.CC1CO1 | 435 ± 3 | 70 ± 3 |